Calculated reactions (gas phase, electronic energies; products apart)

reactant: O=CC(CO)(O[PH2:3])[CH:2]=[CH2:1]
product: O=C[C@]1(CO)O[PH:3][C@@H:2]1[CH3:1]
bonds: broken P3–H4; formed C1–H4, C2–P3
barrier: 44.3 ± 2.1 kcal/mol
reaction energy: -11.4 ± 0.6 kcal/mol

reactant: O=C[C:2](C=[CH2:1])(OP)[CH2:3][OH:4]
product: O=C/[C:2](=C\[CH3:1])OP.[CH2:3]=[O:4]
bonds: broken C2–C3, O4–H5; formed C1–H5
barrier: 44.8 ± 0.6 kcal/mol
reaction energy: +16.4 ± 0.6 kcal/mol

reactant: O=CC(C[OH:3])(OP)[CH:2]=[CH2:1]
product: O=C[C@@]1(OP)C[O:3][C@H:2]1[CH3:1]
bonds: broken O3–H4; formed C1–H4, C2–O3
barrier: 72.8 ± 0.6 kcal/mol
reaction energy: +6.0 ± 0.6 kcal/mol

reactant: O=CC(C[OH:3])(OP)[CH:2]=[CH2:1]
product: O=CC1(OP)C[O:3][CH2:1][CH2:2]1
bonds: broken O3–H4; formed C1–O3, C2–H4
barrier: 74.7 ± 0.6 kcal/mol
reaction energy: -8.4 ± 0.6 kcal/mol


reactant: CCC/C(=C(\C)O)[N:1](C)C[SH:2]
product: CCC/C(=C(\C)O)[NH+:1](C)C[S-:2]
bonds: broken S2–H3; formed N1–H3
barrier: 33.5 ± 0.8 kcal/mol
reaction energy: +18.2 ± 0.8 kcal/mol

reactant: CCC/C(=C(\C)[OH:1])[N:2](CS)[CH3:3]
product: CCC/C(C(C)=[O:1])=[N:2]\CS.[CH4:3]
bonds: broken O1–H4, N2–C3; formed C3–H4
barrier: 68.8 ± 2.1 kcal/mol
reaction energy: -0.2 ± 0.8 kcal/mol

reactant: CN(CS)/C(=C(\O)[CH3:3])[CH2:2][CH2:1]C
product: CN(CS)C(C(O)=[CH2:3])=[CH2:2].C[CH3:1]
bonds: broken C1–C2, C3–H4; formed C1–H4
barrier: 78.7 ± 2.1 kcal/mol
reaction energy: +21.9 ± 0.8 kcal/mol


reactant: C1=N[O:1][O:2][CH2:3][O:4]1
product: C(N=[O:1])=[O:4].[O:2]=[CH2:3]
bonds: broken O1–O2, C3–O4
barrier: 16.1 ± 2.0 kcal/mol
reaction energy: -13.8 ± 2.0 kcal/mol

reactant: C1=N[O:1][O:2][CH2:3]O1
product: C(=N/[OH:1])/O[CH:3]=[O:2]
bonds: broken O1–O2, C3–H4; formed O1–H4
barrier: 21.1 ± 2.0 kcal/mol
reaction energy: -63.5 ± 0.4 kcal/mol